Lowest calculated barriers found (gas phase, no zero-point energy; relative to separate molecules; products apart, ions in contact; closed-shell steps only)

{
 "reactant": "BrN1C=CO1.OC1=CSCC1",
 "reactions_kj_mol": [
  {
   "product": "O=C1CCS[C@@H]1[C@@H]1CON1Br",
   "barrier": 117,
   "reaction_energy": -178,
   "error": 3,
   "type": "addition"
  },
  {
   "product": "[Br-].[OH+]=C1CCS[C@@H]1[C@H]1C=NO1",
   "barrier": 127,
   "reaction_energy": 40,
   "error": 9
  }
 ]
}
{
 "reactant": "CC(C)P(C)NCN",
 "reactions_kj_mol": [
  {
   "product": "C=NP(C)C(C)C.N",
   "barrier": 213,
   "reaction_energy": 65,
   "error": 2,
   "type": "loss of ammonia"
  },
  {
   "product": "CC(C)P(C)[N-]C[NH3+]",
   "barrier": 220,
   "reaction_energy": 199,
   "error": 2,
   "type": "[1,3] hydrogen shift"
  },
  {
   "product": "C=N.CC(C)P(C)N",
   "barrier": 261,
   "reaction_energy": 73,
   "error": 2
  },
  {
   "product": "C=CC.CPNCN",
   "barrier": 281,
   "reaction_energy": 123,
   "error": 9,
   "type": "loss of propene"
  },
  {
   "product": "C.CC(C)/P=N/CN",
   "barrier": 360,
   "reaction_energy": 103,
   "error": 2,
   "type": "loss of methane"
  },
  {
   "product": "C.CC(C)P1NCN1",
   "barrier": 375,
   "reaction_energy": 79,
   "error": 2,
   "type": "loss of methane"
  },
  {
   "product": "C=PNCN.CCC",
   "barrier": 379,
   "reaction_energy": 97,
   "error": 2
  }
 ]
}
{
 "reactant": "COCC1=C(P)C1",
 "reactions_kj_mol": [
  {
   "product": "C=C1CC1P.C=O",
   "barrier": 189,
   "reaction_energy": -6,
   "error": 2,
   "type": "loss of formaldehyde"
  },
  {
   "product": "C=C1CC1=P.CO",
   "barrier": 202,
   "reaction_energy": 37,
   "error": 2,
   "type": "loss of methanol"
  }
 ]
}
{
 "reactant": "CC1CPCC(=O)C1",
 "reactions_kj_mol": [
  {
   "product": "C[C@@H]1CP2C[C@@]2(O)C1",
   "barrier": 255,
   "reaction_energy": 67,
   "error": 2
  },
  {
   "product": "C[C@@H]1CP2C[C@]2(O)C1",
   "barrier": 265,
   "reaction_energy": 81,
   "error": 2
  },
  {
   "product": "C=C(O)CC(C)C=P",
   "barrier": 274,
   "reaction_energy": 147,
   "error": 2
  },
  {
   "product": "C=PCC(C)CC=O",
   "barrier": 294,
   "reaction_energy": 122,
   "error": 2
  },
  {
   "product": "CC1C=C(O)CPC1",
   "barrier": 295,
   "reaction_energy": 50,
   "error": 2,
   "type": "[1,3] hydrogen shift"
  }
 ]
}
{
 "reactant": "C=C=C(C)PC.N=C(Cl)C1CN1",
 "reactions_kj_mol": [
  {
   "product": "CP/C(C)=C(\\C)N/C(Cl)=C1\\CN1",
   "barrier": 220,
   "reaction_energy": -57,
   "error": 4,
   "type": "addition"
  }
 ]
}
{
 "reactant": "ONC(S)CS",
 "reactions_kj_mol": [
  {
   "product": "O[NH2+]C([S-])CS",
   "barrier": 145,
   "reaction_energy": 57,
   "error": 2,
   "type": "[1,3] hydrogen shift"
  },
  {
   "product": "N=C(S)CS.O",
   "barrier": 198,
   "reaction_energy": -122,
   "error": 9,
   "type": "loss of water"
  },
  {
   "product": "N=CCS.OS",
   "barrier": 283,
   "reaction_energy": -5,
   "error": 9
  },
  {
   "product": "C=C(S)NO.S",
   "barrier": 329,
   "reaction_energy": 79,
   "error": 2,
   "type": "loss of hydrogen sulfide"
  }
 ]
}
{
 "reactant": "CC/C(F)=C(\\Cl)CF",
 "reactions_kj_mol": [
  {
   "product": "C=C(Cl)C(F)(F)CC",
   "barrier": 255,
   "reaction_energy": -43,
   "error": 2,
   "type": "[1,3] shift of a group"
  },
  {
   "product": "C=C(Cl)/C(F)=C/C.F",
   "barrier": 296,
   "reaction_energy": 30,
   "error": 2,
   "type": "loss of hydrogen fluoride"
  },
  {
   "product": "CC=C=C(Cl)CF.F",
   "barrier": 318,
   "reaction_energy": 107,
   "error": 2,
   "type": "loss of hydrogen fluoride"
  },
  {
   "product": "CCC(F)=C=CF.Cl",
   "barrier": 349,
   "reaction_energy": 135,
   "error": 2,
   "type": "loss of hydrogen chloride"
  },
  {
   "product": "CC/C(F)=C\\C(F)Cl",
   "barrier": 406,
   "reaction_energy": -11,
   "error": 2
  }
 ]
}
{
 "reactant": "COC#N",
 "reactions_kj_mol": [
  {
   "product": "CN=C=O",
   "barrier": 272,
   "reaction_energy": -111,
   "error": 1,
   "type": "[1,3] shift of a group"
  },
  {
   "product": "C#N.C=O",
   "barrier": 365,
   "reaction_energy": 30,
   "error": 8,
   "type": "loss of formaldehyde"
  },
  {
   "product": "N=C1CO1",
   "barrier": 378,
   "reaction_energy": 59,
   "error": 1
  }
 ]
}